Ring closure (ring of 4), calculated barrier and reaction energy (electronic energies, gas phase)

(barrier, reaction energy; kJ/mol)
- O=C=C/C=C/C(F)F → O=C1C=CC1C(F)F: 129 ± 2, 11 ± 2
- C=C(C)/C=C/C=C=O → C=C(C)C1C=CC1=O: 130 ± 1, 30 ± 1
- C/C=C/C(C)=C\F → CC1=C[C@@H](C)[C@H]1F: 219 ± 2, 35 ± 2
- O=C=C/C=C/O → O=C1C=CC1O: 121 ± 1, 20 ± 1
- O=C=C/C=C\CCl → O=C1C=CC1CCl: 132 ± 2, 12 ± 2
- CC(C)(C)/C=C/C=C=O → CC(C)(C)C1C=CC1=O: 131 ± 2, 10 ± 2